Computed reactions, easiest found (electronic energies, gas phase; products apart; machine-learned potential, ±3 kJ/mol)

From CC12CNP(C=N1)C2=O

| product | barrier (kJ/mol) | reaction energy (kJ/mol) | kind |
|---|---|---|---|
| CC1=NC=PNC1.[C-]#[O+] | 97 | 22 | retro-[4+1] cycloaddition |
| C=N.CC1=NC=PC1=O | 170 | 157 | retro-[4+2] cycloaddition |
| CC1(C=N)NC=PC1=O | 224 | 2 |  |
| CC1(C=O)C=[NH+][P-]C=N1 | 234 | 78 |  |
| C=NP1CN=C(C)C1=O | 248 | 30 |  |